Computed barriers and reaction energies (gas phase, no zero-point energy; reactants and products apart; closed-shell steps only)

C1C[C@@H:2]2C(=[O:1])C[C@H]1C[C@H:3]2[OH:4] → C1C[CH:2]=C([OH:1])CC1C[CH:3]=[O:4] (rearrangement): broken C2–C3, O4–H5; formed O1–H5; Ea = 36.7 ± 0.4 kcal/mol, reaction energy 15.9 ± 0.4 kcal/mol

O=C1C[C@@H]2CC[C@H]1[C@H:1]([OH:2])[CH2:3]2 → O=C1C[C@@H]2CC[C@H]1[CH:1]=[CH:3]2.[OH2:2] (loss of water): broken C1–O2, C3–H4; formed O2–H4; Ea = 71.0 ± 0.4 kcal/mol, reaction energy 14.2 ± 0.4 kcal/mol

O[C@@H]1C[C@H]2CC[C@@H]1C(=[O:1])[CH2:2]2 → O[C@@H]1C[C@H]2CC[C@@H]1C([OH:1])=[CH:2]2 ([1,3] hydrogen shift): broken C2–H3; formed O1–H3; Ea = 73.5 ± 0.4 kcal/mol, reaction energy 12.6 ± 0.4 kcal/mol

O=C1C[C@@H]2CC[C@H]1[C@H:1]([OH:2])[CH2:3]2 → O=C1C[C@@H]([CH3:3])CC[C@H]1[CH:1]=[O:2] (rearrangement): broken C1–C3, O2–H4; formed C3–H4; Ea = 87.9 ± 0.4 kcal/mol, reaction energy 7.3 ± 0.4 kcal/mol

O=C1C[C@@H]2CC[C@H:1]1[C@H:2]([OH:3])C2 → O=C1CC(C[CH:2]=[O:3])CC[CH2:1]1 (rearrangement): broken C1–C2, O3–H4; formed C1–H4; Ea = 88.6 ± 0.4 kcal/mol, reaction energy 6.5 ± 0.4 kcal/mol

C[C@@H](F)C(=[CH2:1])[N:2]([C@H]1CO1)[S:3][CH3:4] → C[C@@H](F)/C([CH3:1])=[N:2]/[C@H]1CO1.[S:3]=[CH2:4] (fragmentation): broken N2–S3, C4–H5; formed C1–H5; Ea = 43.3 ± 0.8 kcal/mol, reaction energy 13.7 ± 0.8 kcal/mol

C=C([C@@H](C)F)N(SC)[C@H:1]1[CH2:2][O:3]1 → C=C(C(C)F)N(SC)[CH2:1][CH:2]=[O:3] (rearrangement): broken C1–O3, C2–H4; formed C1–H4; Ea = 48.4 ± 0.8 kcal/mol, reaction energy -17.4 ± 0.8 kcal/mol

C[PH:1][CH2:2][O:3]CCN → C[P:1]=[CH2:2].NCC[OH:3] (fragmentation): broken P1–H4, C2–O3; formed O3–H4; Ea = 55.9 ± 0.5 kcal/mol, reaction energy 11.7 ± 0.5 kcal/mol

CPCO[CH2:1][CH2:2][NH2:3] → CPCO[CH:1]=[CH2:2].[NH3:3] (loss of ammonia): broken C1–H4, C2–N3; formed N3–H4; Ea = 72.6 ± 0.5 kcal/mol, reaction energy 12.1 ± 0.5 kcal/mol

CPC[O:1][CH2:2][CH2:3]N → CPC[OH:1].N[CH:3]=[CH2:2] (fragmentation): broken O1–C2, C3–H4; formed O1–H4; Ea = 73.4 ± 0.5 kcal/mol, reaction energy 10.7 ± 0.5 kcal/mol

CPCO[CH2:1][CH2:2][NH2:3] → CPCO[CH3:1].[CH2:2]=[NH:3] (fragmentation): broken C1–C2, N3–H4; formed C1–H4; Ea = 80.3 ± 2.1 kcal/mol, reaction energy 23.4 ± 0.5 kcal/mol

NC[CH2:3][O:2]CP[CH3:1] → NC[CH2:3][CH2:1]PC[OH:2] (rearrangement): broken C1–H4, O2–C3; formed C1–C3, O2–H4; Ea = 99.6 ± 2.1 kcal/mol, reaction energy -5.2 ± 0.5 kcal/mol

BrC(/C=C\C=[CH2:2])=[O:1] → BrC1=CC=C[CH2:2][O:1]1 (ring closure (ring of 6)): formed O1–C2; Ea = 29.8 ± 0.5 kcal/mol, reaction energy 9.4 ± 0.5 kcal/mol

O=[C:1](/C=C\C=[CH2:2])[Br:3] → O=[C:1]=C/C=C\[CH2:2][Br:3] ([1,5] shift of a group): broken C1–Br3; formed C2–Br3; Ea = 29.8 ± 0.5 kcal/mol, reaction energy 9.5 ± 0.5 kcal/mol

C=NC1O[C:2]1=[CH2:3].CCC(C)[BH:1]C → C=N[C@H]1O[C@:2]1([B:1](C)[C@@H](C)CC)[CH3:3] (addition): broken B1–H4; formed B1–C2, H4–C3; Ea = 11.3 ± 0.8 kcal/mol, reaction energy -43.1 ± 0.8 kcal/mol

C=NC1O[C:2]1=[CH2:3].CBC(C)C[CH3:1] → C=NC1O[C:2]1.CBC(C)C[CH2:1][CH3:3] (exchange): broken C1–H4, C2–C3; formed C1–C3, H4–C3; Ea = 90.0 ± 0.9 kcal/mol, reaction energy 30.4 ± 0.8 kcal/mol

C[C:2]1([CH3:1])C(Br)=NC[O:3]1 → C[C:2](/C(Br)=N\C[OH:3])=[CH2:1] (rearrangement): broken C1–H4, C2–O3; formed O3–H4; Ea = 68.9 ± 0.6 kcal/mol, reaction energy 17.2 ± 0.6 kcal/mol

C[C:1]1([CH3:2])[O:3][CH2:4]N=[C:5]1Br → C[C:1](=[O:3])[C:5](Br)(N=[CH2:4])[CH3:2] (rearrangement): broken C1–C2, O3–C4; formed C2–C5; Ea = 69.5 ± 0.6 kcal/mol, reaction energy 3.0 ± 0.6 kcal/mol

C[C:1]1([CH3:2])O[CH2:3]N=C1Br → C[c:1]1o[cH:3]nc1Br.[CH4:2] (loss of methane): broken C1–C2, C3–H4; formed C2–H4; Ea = 71.0 ± 0.6 kcal/mol, reaction energy 4.1 ± 0.6 kcal/mol

CC1(C)O[CH2:1][N:2]=C1Br → CC1(C)O[CH:1]=[NH+:2][C-]1Br ([1,2] hydrogen shift): broken C1–H3; formed N2–H3; Ea = 74.9 ± 0.6 kcal/mol, reaction energy 42.3 ± 0.6 kcal/mol

C[C:1]1(C)C(Br)=N[CH2:3][O:2]1 → C[CH:1](C)/C(Br)=N\[CH:3]=[O:2] (rearrangement): broken C1–O2, C3–H4; formed C1–H4; Ea = 88.4 ± 2.1 kcal/mol, reaction energy 0.0 ± 0.6 kcal/mol

CC1(C)O[CH2:1]N=[C:2]1Br → CC1(C)O[CH:1]=N[CH:2]1Br ([1,3] hydrogen shift): broken C1–H3; formed C2–H3; Ea = 100.9 ± 0.6 kcal/mol, reaction energy -7.4 ± 0.6 kcal/mol

NC(C(=O)/C(=C\C=[CH2:1])CCO)=[O:2] → [NH2+]=C1C([O-])=C(CCO)C=C[CH2:1][O:2]1 (ring closure (ring of 7)): formed C1–O2; Ea = 28.3 ± 0.8 kcal/mol, reaction energy 18.4 ± 0.8 kcal/mol

C=[CH:2]/C=C(/CCO)C(C(N)=O)=[O:1] → C=[C:2]=C/C(CCO)=C(/C(N)=O)[OH:1] ([1,5] hydrogen shift): broken C2–H3; formed O1–H3; Ea = 38.6 ± 0.9 kcal/mol, reaction energy 14.6 ± 0.8 kcal/mol

C=C/C=C(/CCO)C(=O)C([NH2:1])=[O:2] → C=C/C=C(/CCO)C(=O)C(=[NH:1])[OH:2] ([1,3] hydrogen shift): broken N1–H3; formed O2–H3; Ea = 51.5 ± 0.8 kcal/mol, reaction energy 12.2 ± 0.8 kcal/mol

C=C/[CH:2]=[C:1](/CC[OH:3])C(=O)C(N)=O → C=C[C@@H:2]1[C@@H:1](C(=O)C(N)=O)CC[O:3]1 (rearrangement): broken O3–H4; formed C1–H4, C2–O3; Ea = 63.5 ± 0.9 kcal/mol, reaction energy -8.2 ± 0.8 kcal/mol

C[C@H](OC=C=O)[C@@](C)([NH2:1])[SH:2] → C[C@H](OC=C=O)[C@@](C)([NH3+:1])[S-:2] ([1,3] hydrogen shift): broken S2–H3; formed N1–H3; Ea = 34.5 ± 0.7 kcal/mol, reaction energy 16.6 ± 0.7 kcal/mol

C[C@H](O[CH:1]=[C:2]=O)[C@@](C)(N)[SH:3] → C[C@@H]1O[CH2:1][C:2](=O)[S:3][C@]1(C)N (rearrangement): broken S3–H4; formed C1–H4, C2–S3; Ea = 38.1 ± 0.7 kcal/mol, reaction energy -39.1 ± 0.7 kcal/mol

C[C@H](OC=C=O)[C@@:1](C)([NH2:2])[SH:3] → CC(OC=C=O)[C:1](C)=[NH:2].[SH2:3] (loss of hydrogen sulfide): broken C1–S3, N2–H4; formed S3–H4; Ea = 40.3 ± 0.7 kcal/mol, reaction energy 15.2 ± 0.7 kcal/mol

C[C@](N)(S)[C@@H](O[CH:2]=[C:3]=O)[CH3:1] → C[C@](N)(S)[C@H]1O[CH2:2][C:3](=O)[CH2:1]1 (rearrangement): broken C1–H4; formed C1–C3, C2–H4; Ea = 58.6 ± 0.7 kcal/mol, reaction energy -33.8 ± 0.7 kcal/mol